Computed reactions, easiest found (electronic energies, gas phase; products apart; closed-shell steps only)

**CC[C@@]1(O)CC[C@@H](C#N)C1=O**

| product | barrier (kcal/mol) | reaction energy (kcal/mol) | kind |
|---|---|---|---|
| C=C.N#CC1CCC(O)=C1O | 57.4 ± 0.8 | 36.9 ± 0.8 | loss of ethylene |
| C/C=C(\O)CCC(C#N)C=O | 66.8 ± 0.8 | 19.6 ± 0.8 |  |
| C/C=C1/CCC(C#N)C1=O.O | 71.0 ± 0.8 | 12.0 ± 0.8 | loss of water |
| C=CC(O)(CC)/C(O)=C\C#N | 86.9 ± 2.1 | 22.9 ± 0.8 |  |
| C=CC(O)(CC)C(=O)C=C=N | 89.0 ± 0.8 | 38.8 ± 0.8 |  |

* * *

**O=C(CO)C(=S)Br**

| product | barrier (kcal/mol) | reaction energy (kcal/mol) | kind |
|---|---|---|---|
| Br.O=C1COC1=S | 39.8 ± 0.5 | 17.6 ± 0.5 | loss of hydrogen bromide |
| O=C/C(O)=C(\S)Br | 47.1 ± 2.1 | -3.1 ± 0.5 |  |
| O=C1COC1(S)Br | 47.7 ± 0.5 | 11.3 ± 0.5 |  |
| OCC12O[S+]1[C-]2Br | 56.3 ± 2.1 | 32.8 ± 0.5 |  |
| O=C(C=[OH+])C([S-])Br | 60.1 ± 0.6 | 37.8 ± 2.1 | [1,3] hydrogen shift |
| O/C=C(/O)C(=S)Br | 68.5 ± 0.5 | 1.4 ± 0.5 | [1,3] hydrogen shift |

* * *

**C=CSP(C)C#CF**

| product | barrier (kcal/mol) | reaction energy (kcal/mol) | kind |
|---|---|---|---|
| CP=C=C(F)CC=S | 16.2 ± 0.6 | -5.2 ± 0.6 | [3,3] sigmatropic shift |
| C=C=S.CP=C=CF | 42.7 ± 0.6 | 22.5 ± 0.6 |  |
| C=C1SP(C)#CC1F | 51.0 ± 0.6 | 10.4 ± 0.6 |  |
| CP(C#CF)CC=S | 52.5 ± 0.6 | 6.1 ± 0.6 | [1,3] shift of a group |